Isomers by computed energy, kJ/mol (gas phase, electronic energies; best shapes found; from a machine-learned potential, ±2 kJ/mol)

isomer,energy
C/C=C(\C)C(=O)NN,0
C/C=C(\C)C(=N)NO,114
C/C=C(\C)[C-](O)[NH+]=N,122
C/C=C(\C)C1(O)NN1,124
CCC1(C)OC12NN2,201